Computed reactions and their energies (gas phase, electronic energies; relative to separate molecules; ±0.018 eV)

product, reaction energy (eV)

From C=CC(N)=O.P
NC(=O)CCP	-1.09
C=CC(N)(O)P	0.24